Computed reactions, easiest found (gas phase, no zero-point energy; relative to separate molecules; products apart, ions in contact)

product, reaction energy, barrier (kJ/mol)

**N=N/C(F)=C(/Cl)N=S**
N=NC1(F)SN=C1Cl	-53 ± 2	58 ± 2  (ring closure (ring of 4))


**C/C=C(/N)N=S.CC(O)(S)CN**
CC/C(N)=N\SSC(C)(O)CN	-213 ± 9	64 ± 9  (addition)
C/C=C(/N)NSOC(C)(S)CN	-98 ± 9	127 ± 9  (addition)


**C[C@H]1CO[C@H](Br)O[C@@H]1N**
CC(C=[NH2+])COC=O.[Br-]	-7 ± 3	32 ± 3  (loss of bromide)
CCCOC(Br)OC=N	63 ± 3	434 ± 3


**COC=C=C(F)C(N)N**
C#CC(F)C(N)N.C=O	58 ± 3	227 ± 3  (loss of formaldehyde)
COC=C=C(F)C=N.N	65 ± 3	248 ± 3  (loss of ammonia)
C/C(C=O)=C(\F)C(N)N	-154 ± 3	269 ± 3  ([1,3] shift of a group)
COC=C=CF.N=CN	55 ± 3	280 ± 3
C#CC(F)=C(N)N.CO	37 ± 3	300 ± 3  (loss of methanol)
CO[C@H]1C=C(F)[C@@H](N)N1	-112 ± 3	302 ± 3


**CN1C[SiH2]1.N=NOC(=N)N**
C=[N+](C)[SiH2]NC(N)=O.[N-]=N	-249 ± 9	30 ± 9


**BC[SiH2]C=O.N#C/N=C1\CO1**
BC[SiH2][C@H]1N=C=N[C@@]2(CO2)O1	8 ± 3	67 ± 3  ([4+2] cycloaddition)
[BH2-]1C[SiH2][C@H]2O[C@]3(CO3)[N+]#CN12	-18 ± 3	85 ± 3
BC[SiH2]C(=O)N=C=NC1CO1	-119 ± 3	125 ± 3  (addition)
BC[SiH2]C(=O)C1(N=C=N)CO1	-104 ± 3	228 ± 3  (addition)